Easiest reactions found, calculated (gas phase, electronic energies; relative to separate molecules; from a machine-learned potential)

reaction, reaction energy, barrier (kcal/mol)
CC1=CB1.O=C=C1CCS1 -> CC1=CB[S+]2CCC2=C1[O-] | -25.9 ± 0.7 | 18.1 ± 0.7
N#CC#C/N=C\SC=N -> N#CC1=C=N[C@@H]2S[C@@H]2N1 | +10.3 ± 0.6 | 38.6 ± 0.6
N#CC#C/N=C\SC=N -> N#CC(=C=NC=S)C=N | -6.9 ± 0.6 | 42.1 ± 0.7
N#CC#C/N=C\SC=N -> N#C/C=C1\N=CSC1=N | -45.5 ± 0.6 | 65.5 ± 2.1